Calculated barriers for different R in [R]C(C)=C=O with ozone ([3+2] cycloaddition) (gas phase, no zero-point energy; relative to separate molecules; lowest routes found; from a machine-learned potential, ±0.5 kcal/mol)

R = amino: CC(N)=C=O.O=[O+][O-] → CC1(N)OOOC1=O

barrier, reaction energy (kcal/mol)
- amino  1  -84
- isopropyl  3  -76
- propynyl  4  -70
- H  5  -73
- formyl  8  -62